Calculated reactions, lowest barriers found (gas phase, no zero-point energy; reactants and products apart; closed-shell steps only; machine-learned potential)

{"reactant": "C/C=N/C(=C\\P)CO", "reactions_ev": [{"product": "CC1N=C(CO)CP1", "barrier": 1.9, "reaction_energy": -1.12, "error": 0.02}]}


{"reactant": "CC(=O)OC(=O)CCl.CCO", "reactions_ev": [{"product": "CC(=O)O.CCOC(=O)CCl", "barrier": 0.81, "reaction_energy": -0.67, "error": 0.03}, {"product": "CCOC(O)(CCl)OC(C)=O", "barrier": 1.53, "reaction_energy": -0.58, "error": 0.03, "type": "addition"}, {"product": "CCOC(C)(O)OC(=O)CCl", "barrier": 1.71, "reaction_energy": -0.49, "error": 0.03, "type": "addition"}, {"product": "CCOC(=O)OC(C)=O.CCl", "barrier": 3.2, "reaction_energy": -0.36, "error": 0.03}]}


{"reactant": "C#CCC#[N+]COC", "reactions_ev": [{"product": "C=C=CC#[N+]COC", "barrier": 2.71, "reaction_energy": -0.38, "error": 0.03}]}


{"reactant": "FCc1ccncc1.c1ccoc1", "reactions_ev": [{"product": "FCC1=C[C@@H]2N=C[C@H]1[C@@H]1C=CO[C@@H]12", "barrier": 1.48, "reaction_energy": 0.3, "error": 0.04, "type": "[4+2] cycloaddition"}, {"product": "FCC1=C[C@@H]2N=C[C@H]1[C@H]1OC=C[C@H]12", "barrier": 1.55, "reaction_energy": 0.32, "error": 0.04, "type": "[4+2] cycloaddition"}, {"product": "FCC1=C[C@@H]2N=C[C@H]1[C@H]1C=CO[C@H]12", "barrier": 1.6, "reaction_energy": 0.34, "error": 0.04, "type": "[4+2] cycloaddition"}, {"product": "FCC1=CC=N[C@@H]2[C@H]1[C@@H]1C=C[C@H]2O1", "barrier": 1.61, "reaction_energy": 0.67, "error": 0.04, "type": "[4+2] cycloaddition"}, {"product": "FCC1=CC(c2ccco2)N=CC1", "barrier": 2.25, "reaction_energy": 0.25, "error": 0.04, "type": "addition"}, {"product": "F/C=C1\\C=CN=C[C@@H]1[C@H]1C=COC1", "barrier": 2.27, "reaction_energy": 0.97, "error": 0.04, "type": "addition"}, {"product": "F/C=C1/C=CN=C[C@@H]1[C@@H]1C=COC1", "barrier": 2.27, "reaction_energy": 0.98, "error": 0.04, "type": "addition"}, {"product": "FCC1(c2ccoc2)C=CNC=C1", "barrier": 2.9, "reaction_energy": 0.18, "error": 0.04, "type": "addition"}]}


{"reactant": "C=P.CC(=O)CC(=O)OC(C)=O", "reactions_ev": [{"product": "CPO/C(C)=C/C(=O)OC(C)=O", "barrier": 0.97, "reaction_energy": -1.18, "error": 0.04, "type": "addition"}, {"product": "C=C(CC(=O)OC(C)=O)OPC", "barrier": 1.15, "reaction_energy": -0.93, "error": 0.04, "type": "addition"}, {"product": "C=C(OPC)OC(=O)CC(C)=O", "barrier": 1.3, "reaction_energy": -0.56, "error": 0.04, "type": "addition"}, {"product": "C=C(CC(=O)OC(C)=O)OCP", "barrier": 1.62, "reaction_energy": -0.01, "error": 0.04, "type": "addition"}, {"product": "C=PC(O)(CC(C)=O)OC(C)=O", "barrier": 1.9, "reaction_energy": -0.44, "error": 0.04, "type": "addition"}]}


{"reactant": "C=CC(=C)OC.CC(=O)NCF", "reactions_ev": [{"product": "C=CC(COC(=C)NCF)OC", "barrier": 2.66, "reaction_energy": 0.81, "error": 0.04, "type": "addition"}, {"product": "C=C(CCC(F)NC(C)=O)OC", "barrier": 3.86, "reaction_energy": -0.97, "error": 0.04, "type": "addition"}]}


{"reactant": "CP(C)C.CSCF", "reactions_ev": [{"product": "C.CP(C)CSCF", "barrier": 4.54, "reaction_energy": -0.06, "error": 0.02}]}


{"reactant": "CC(=O)OC(=O)COC(F)(F)F.F", "reactions_ev": [{"product": "CC(=O)F.O=C(O)COC(F)(F)F", "barrier": 1.37, "reaction_energy": -0.23, "error": 0.04}, {"product": "CC(O)(F)OC(=O)COC(F)(F)F", "barrier": 1.47, "reaction_energy": -0.37, "error": 0.04, "type": "addition"}, {"product": "CC(=O)OC(O)(F)COC(F)(F)F", "barrier": 1.49, "reaction_energy": -0.44, "error": 0.04, "type": "addition"}]}


{"reactant": "C=C=C[C@@H]1OC[C@@H]1C", "reactions_ev": [{"product": "C=C/C=C\\OCC=C", "barrier": 1.95, "reaction_energy": -0.62, "error": 0.01}, {"product": "C=C=C/C=C\\C.C=O", "barrier": 2.51, "reaction_energy": 0.35, "error": 0.09, "type": "retro-[2+2] cycloaddition"}, {"product": "C#C/C=C\\C(C)CO", "barrier": 2.64, "reaction_energy": -0.42, "error": 0.01}, {"product": "C=C=CC=O.C=CC", "barrier": 2.7, "reaction_energy": 0.08, "error": 0.02, "type": "retro-[2+2] cycloaddition"}, {"product": "C=C=C=CC(C)CO", "barrier": 2.77, "reaction_energy": -0.06, "error": 0.01}]}


{"reactant": "C[C@@H]1C(S)[C@H]1C", "reactions_ev": [{"product": "CCC(C)C=S", "barrier": 2.45, "reaction_energy": -0.31, "error": 0.02}, {"product": "C/C=C(\\S)CC", "barrier": 3.02, "reaction_energy": -0.37, "error": 0.02}, {"product": "C=CC(C)CS", "barrier": 3.05, "reaction_energy": -0.2, "error": 0.02}]}


{"reactant": "C=CCC(=O)OC(C)=O.NN", "reactions_ev": [{"product": "CC(=O)OC(=O)CC(C)NN", "barrier": 2.06, "reaction_energy": -1.07, "error": 0.03, "type": "addition"}]}


{"reactant": "OCF", "reactions_ev": [{"product": "C=O.F", "barrier": 2.0, "reaction_energy": 0.48, "error": 0.01, "type": "loss of hydrogen fluoride"}, {"product": "O=CF.[H][H]", "barrier": 3.78, "reaction_energy": 0.61, "error": 0.01, "type": "loss of hydrogen"}]}